Isomers, calculated energies in kcal/mol (gas phase, electronic energies; best shapes found; machine-learned potential)

isomer,energy
O=C=C1C/C1=C\S,0.0
O=C1[C@@]23C[C@@]12[C@H]3S,19.7 ± 0.6
O=C1C2=C(C2)C1S,47.6 ± 0.5

---

isomer,energy
CCC(=O)C=O,0.0
O=C1CCC1O,10.7 ± 0.2
OC1=CCC1O,24.0 ± 0.2
O[C]C1(O)CC1,63.5 ± 0.2